Calculated reactions, lowest barriers found (gas phase, no zero-point energy; products apart; closed-shell steps only; ±2 kJ/mol)

C=C=C(C)N=C=CS
1. CC#CCC(S)C#N; Ea = 95 kJ/mol   reaction energy -126 kJ/mol
2. C=C/C(C)=N\C1=CS1; Ea = 117 kJ/mol   reaction energy +2 kJ/mol
3. C#C/C(C)=N\C=C/S; Ea = 160 kJ/mol   reaction energy -65 kJ/mol
4. C=C1[SH+]C=[C-]N=C1C; Ea = 173 kJ/mol   reaction energy +149 kJ/mol
5. C=C=CC.N#CC=S; Ea = 224 kJ/mol   reaction energy -5 kJ/mol


FCC1CSCO1
1. C=C1CSCO1.F; Ea = 285 kJ/mol   reaction energy +37 kJ/mol
2. [CH]SCC(O)CF; Ea = 296 kJ/mol   reaction energy +209 kJ/mol
3. FC1COCSC1; Ea = 302 kJ/mol   reaction energy -12 kJ/mol
4. OCSC/C=C/F; Ea = 309 kJ/mol   reaction energy +39 kJ/mol
5. OCS/C=C/CF; Ea = 328 kJ/mol   reaction energy +42 kJ/mol
6. OCS/C=C\CF; Ea = 331 kJ/mol   reaction energy +44 kJ/mol
7. FC1CCSCO1; Ea = 368 kJ/mol   reaction energy -43 kJ/mol
8. C=S.O=CCCF; Ea = 369 kJ/mol   reaction energy +109 kJ/mol